[1,4] hydrogen shift: 10 computed examples (gas phase, no zero-point energy; closed-shell steps only)

(reaction energy, barrier; kcal/mol)
C/N=C1\CC=C1S → C/[NH+]=C1\CC=C1[S-]: 9 ± 1, 19 ± 1
[BH3-]O[N+](=O)CC#N → BON(O)CC#N: -41 ± 1, 21 ± 1
CN(C)/C(=C(\Cl)CO)N(C)O → CN(C)/C(C(Cl)CO)=[N+](\C)[O-]: -7 ± 1, 23 ± 1
C=C=C(O)SCN(O)C=C → C=C=C(O)SC/[N+]([O-])=C/C: -7 ± 1, 33 ± 1
CN(S)C1CC(=N)C1=S → C[N+](=S)[C@@H]1CC(=N)[C@H]1[S-]: 22 ± 2, 33 ± 2
C=C1NNC(Cl)=C1O → Cc1[nH][nH+]c(Cl)c1[O-]: 1 ± 1, 35 ± 1
CN=C=C(S)C#N → C[NH+]=C=C([S-])C#N: 19 ± 1, 45 ± 1
COP1CCC1OC#CNN → COP1CCC1O/C=[C-]/[NH+]=N: 6 ± 1, 51 ± 1
C=C(CON)NC → [CH2-]/[NH+]=C(\C)CON: 26 ± 1, 54 ± 1
CC(=C=NCC=O)C(C)CO → C[C@H](C#[N+]/C=C\[O-])[C@@H](C)CO: 2 ± 1, 60 ± 1